Lowest calculated barriers found (electronic energies, gas phase; products apart)

reactant: C=C(CS)N(C)O
product: C/N=C(/CO)CS
reaction energy: -35.4 ± 0.5 kcal/mol
barrier: 50.4 ± 0.5 kcal/mol

reactant: C=C(CS)N(C)O
product: C/N=C(\CO)CS
reaction energy: -32.2 ± 0.5 kcal/mol
barrier: 53.9 ± 2.1 kcal/mol

reactant: C=C(CS)N(C)O
product: C=NC(=C)CS.O
reaction energy: -21.4 ± 0.5 kcal/mol
barrier: 64.7 ± 0.5 kcal/mol